Calculated reactions (gas phase, electronic energies; machine-learned potential)

C[C@H]1O[C@@H](S)N1C

| product | barrier (kcal/mol) |
|---|---|
| CC1OC([S-])[NH+]1C | 29.7 ± 0.5 |
| CC(O)N(C)C=S | 40.4 ± 0.5 |
| C/C=N/C.O=CS | 42.4 ± 0.5 |
| C/N=C/S.CC=O | 44.4 ± 0.5 |

---

NCC(C#CF)CBr

| product | barrier (kcal/mol) |
|---|---|
| C=N.FC=C=CCBr | 46.4 ± 0.6 |
| Br.C=C(C#CF)CN | 59.3 ± 0.6 |
| NCC1C/C1=C(/F)Br | 67.1 ± 2.1 |

---

CCC(=O)C(=C=CO)C(=S)S

| product | barrier (kcal/mol) |
|---|---|
| CCC(=O)C1(/C=C/O)SC1=S | 24.4 ± 0.8 |
| CCC(=O)c1cc(O)sc1S | 27.6 ± 0.8 |